Computed barriers and reaction energies (gas phase, electronic energies; relative to separate molecules; products apart, ions in contact; closed-shell steps only)

reactant: C1=[N:1]OC[NH:2]1.C[C@@]12C[C@@H]1SN2
product: C1=[N:2]CO[NH:1]1.C[C@@]12C[C@@H]1SN2
bonds: broken N2-H3; formed N1-H3
barrier: 27.4 ± 0.8 kcal/mol
reaction energy: 4.5 ± 0.8 kcal/mol

reactant: C=C(SC)[C@@:1]1([NH:2]C)[C@@H](C)[CH2:3]1
product: C=C(SC)/[C:1](C(C)[CH3:3])=[N:2]\C
bonds: broken C1-C3, N2-H4; formed C3-H4
barrier: 60.5 ± 2.1 kcal/mol
reaction energy: -12.6 ± 0.7 kcal/mol

reactant: S=[N:1][O:2]P1CN2CC21
product: C1C2N1CP2[O-:2].[S+]#[N:1]
bonds: broken N1-O2
barrier: 14.5 ± 2.1 kcal/mol
reaction energy: 0.4 ± 2.1 kcal/mol

reactant: S=NO[P:1]1[CH2:2][N:3]2C[CH:4]12
product: S=NO/[P:1]=[CH:4]/C[N:3]=[CH2:2]
bonds: broken P1-C2, N3-C4
barrier: 19.3 ± 0.6 kcal/mol
reaction energy: -11.0 ± 0.6 kcal/mol